Easiest reactions found, calculated (gas phase, no zero-point energy; relative to separate molecules; products apart, ions in contact; closed-shell steps only; machine-learned potential)

From C=C=C(C#N)COCC
- C=CC(=C)C#N.CC=O: reaction energy -11.9 ± 0.6 kcal/mol, barrier 38.5 ± 0.6 kcal/mol
- C=C=C(C)C#N.CC=O: reaction energy 1.6 ± 0.6 kcal/mol, barrier 78.9 ± 2.1 kcal/mol
- C#CC(=C=N)COCC: reaction energy 25.8 ± 0.6 kcal/mol, barrier 82.8 ± 0.6 kcal/mol
- C=C=C(C#N)C=O.CC: reaction energy 3.7 ± 0.6 kcal/mol, barrier 91.5 ± 2.1 kcal/mol


From CC1=C(C=S)NOC1C
- C=C1/C(=C\S)NOC1C: reaction energy 8.5 ± 0.6 kcal/mol, barrier 31.4 ± 0.6 kcal/mol
- CC1=C(C=[SH+])[N-]OC1C: reaction energy 35.7 ± 2.1 kcal/mol, barrier 42.3 ± 2.1 kcal/mol
- CC(=O)C(C)C(=N)C=S: reaction energy -37.1 ± 0.6 kcal/mol, barrier 54.2 ± 0.7 kcal/mol
- CC1=C(C)/C(=C/S)NO1: reaction energy -8.0 ± 0.6 kcal/mol, barrier 61.4 ± 0.6 kcal/mol
- CC1=C(C)/C(=C\[S-])[NH2+]O1: reaction energy 31.5 ± 0.7 kcal/mol, barrier 62.2 ± 0.6 kcal/mol
- C[C@@]12C[C@@H]1ON/C2=C/S: reaction energy 18.0 ± 0.6 kcal/mol, barrier 65.9 ± 0.7 kcal/mol


From CCC1(ON)OCO1
- C=O.CCC(=O)ON: reaction energy -7.0 ± 0.6 kcal/mol, barrier 35.5 ± 0.6 kcal/mol
- CC=C1OCO1.NO: reaction energy 30.7 ± 0.6 kcal/mol, barrier 74.5 ± 0.6 kcal/mol


From CSC12SCN1NCN2O
- C=[N+]1NCN(O)C1([S-])SC: reaction energy 17.9 ± 0.7 kcal/mol, barrier 29.1 ± 0.7 kcal/mol
- C=S.CSC1=NNCN1O: reaction energy 15.0 ± 0.7 kcal/mol, barrier 31.5 ± 0.7 kcal/mol
- CSC12N=CNN1CS2.O: reaction energy -26.5 ± 0.7 kcal/mol, barrier 60.5 ± 0.7 kcal/mol
- CSN1CNN2CSC21O: reaction energy 3.0 ± 0.7 kcal/mol, barrier 62.8 ± 0.7 kcal/mol
- CSC12SCN1NC[NH+]2[O-]: reaction energy 21.4 ± 0.7 kcal/mol, barrier 92.8 ± 0.7 kcal/mol


From CC#C/N=C(\N)Cl
- CC=C=NC(=N)Cl: reaction energy -0.5 ± 0.5 kcal/mol, barrier 36.6 ± 0.5 kcal/mol


From CC1C2[S+]3[BH2-]C(=O)C123
- C/C=C1/C=[S+][BH2-]C1=O: reaction energy -41.0 ± 0.6 kcal/mol, barrier 24.1 ± 0.6 kcal/mol
- C/C=C/C1=[S+][BH2-]C1=O: reaction energy -30.2 ± 0.6 kcal/mol, barrier 25.7 ± 0.6 kcal/mol
- BS[C@@H]1C(=C=O)[C@@H]1C: reaction energy -21.2 ± 0.6 kcal/mol, barrier 35.4 ± 2.1 kcal/mol
- CC1C=C1S[BH2-]C#[O+]: reaction energy -15.3 ± 0.6 kcal/mol, barrier 41.8 ± 0.6 kcal/mol


From C=C(C)c1cnon1
- C=C(C)C(=C=N)N=O: reaction energy 30.4 ± 0.6 kcal/mol, barrier 68.2 ± 0.6 kcal/mol


From COCC(O)=S.N/C(F)=C1\CN1
- COCC(=O)[S-].N/C(F)=C1\C[NH2+]1: reaction energy -3.4 ± 0.8 kcal/mol, barrier 3.2 ± 0.8 kcal/mol
- COC[C@@](O)(S)[C@](N)(F)C1=NC1: reaction energy -21.2 ± 0.8 kcal/mol, barrier 19.0 ± 0.8 kcal/mol


From CC(=O)[C@@H](C#N)[C@@H]([SiH3])Br
- C[C@@H]1O[SiH2][C@@H](Br)[C@@H]1C#N: reaction energy -33.9 ± 0.6 kcal/mol, barrier 46.3 ± 0.6 kcal/mol
- CC(=O)C(C#N)C[SiH2]Br: reaction energy -38.6 ± 0.6 kcal/mol, barrier 56.1 ± 0.6 kcal/mol
- C/C(O)=C(\C#N)C([SiH3])Br: reaction energy 1.8 ± 0.6 kcal/mol, barrier 64.3 ± 0.6 kcal/mol
- C=C=O.N=C=CC([SiH3])Br: reaction energy 50.3 ± 0.6 kcal/mol, barrier 72.2 ± 0.6 kcal/mol
- C=C(O)[C@@H](C#N)[C@@H]([SiH3])Br: reaction energy 10.9 ± 0.6 kcal/mol, barrier 72.4 ± 0.7 kcal/mol
- CC(=O)[C@@]1([C@@H]([SiH3])Br)C=N1: reaction energy 36.0 ± 0.6 kcal/mol, barrier 74.5 ± 2.1 kcal/mol
- CC(=O)[C@H](Br)[C@H]([SiH3])C#N: reaction energy -2.2 ± 0.6 kcal/mol, barrier 75.6 ± 0.6 kcal/mol


From CC(C)[C@@]1(O)O[C@@]1(C)F
- CC(C)C(=O)C(C)(O)F: reaction energy -19.6 ± 0.6 kcal/mol, barrier 28.3 ± 0.6 kcal/mol
- CC(=O)C(O)(F)C(C)C: reaction energy -20.7 ± 0.6 kcal/mol, barrier 33.0 ± 0.6 kcal/mol
- CC(C)=C(O)C(C)(O)F: reaction energy -8.9 ± 0.6 kcal/mol, barrier 47.5 ± 0.6 kcal/mol
- C=C(F)C(O)(O)C(C)C: reaction energy -2.5 ± 0.6 kcal/mol, barrier 61.5 ± 0.6 kcal/mol


From C/N=C(/O)C(C)(O)P
- CNC(=O)C(C)(O)P: reaction energy -19.9 ± 0.6 kcal/mol, barrier 31.4 ± 0.6 kcal/mol


From CCCC(C)CCOC
- C=CC(C)CCC.CO: reaction energy 15.8 ± 0.4 kcal/mol, barrier 72.2 ± 0.4 kcal/mol